Calculated relative energies of isomers, kcal/mol (electronic energies, gas phase; best shapes found; ±0.7 kcal/mol)

isomer,energy
CC/C=C/OC[Si](C)(C)C,0.0
CC[C@@H]1CO[C@H]1[Si](C)(C)C,3.4
C[Si](C)(C)COCC1CC1,10.5

---

isomer,energy
CO[C@H](C(C)=S)[C@@H](C)Cl,0.0
COCC(C)(Cl)C(C)=S,0.8
CO[C@@H]1[C@@](C)(S)[C@]1(C)Cl,12.8